Calculated reactions, lowest barriers found (gas phase, no zero-point energy; closed-shell steps only; from a machine-learned potential)

Reactant: C[O+]=C1C=CC(=CO)C=C1
Product: C[O+]=C1C=CC(C=O)C=C1
Barrier: 60.6 ± 0.5 kcal/mol
Reaction energy: +24.9 ± 0.4 kcal/mol

Reactant: CC(/C=C/N)C(=C=NO)CF
Product: C[C@@H]1C[C@@H](N)C(N=O)=C1CF
Barrier: 49.3 ± 1.0 kcal/mol
Reaction energy: -17.6 ± 0.8 kcal/mol

Reactant: CC(/C=C/N)C(=C=NO)CF
Product: CC(CC=N)C(=C=NO)CF
Barrier: 66.3 ± 0.8 kcal/mol
Reaction energy: -2.6 ± 0.8 kcal/mol